Lowest calculated barriers found (electronic energies, gas phase; products apart; machine-learned potential, ±0.7 kcal/mol)

Reactant: C[BH2-]/[O+]=C\CC1CO1
Product: C=CC/[O+]=C/O[BH2-]C
Barrier: 44.8 kcal/mol
Reaction energy: -15.3 kcal/mol

Reactant: C/C=C(/C)C(Cl)OCCC
Product: C=C/C(C)=C\OCCC.Cl
Barrier: 40.6 kcal/mol
Reaction energy: +17.0 kcal/mol

Reactant: C/C=C(/C)C(Cl)OCCC
Product: C/C=C(/C)C(O)Cl.C=CC
Barrier: 73.3 kcal/mol
Reaction energy: +16.8 kcal/mol

Reactant: C/C=C(/C)C(Cl)OCCC
Product: C[C@H]1[C@@H](C)[C@H](C)CO[C@H]1Cl
Barrier: 104.5 kcal/mol
Reaction energy: -17.8 kcal/mol